Isomers by computed energy, kJ/mol (gas phase, no zero-point energy; best shapes found)

| isomer | energy |
|---|---|
| N=NCC/C(F)=N\O | 0 |
| O=NC1(F)CCNN1 | 17 ± 2 |
| [O-]NC1(F)CC[NH+]=N1 | 54 ± 2 |
| O[N-]C1(F)CC=[NH+]N1 | 193 ± 9 |

---

| isomer | energy |
|---|---|
| CC(C)(N)/C=[NH+]\[O-] | 0 |
| CC1(C)CNON1 | 95 ± 2 |
| C=C(C)CNON | 173 ± 2 |

---

| isomer | energy |
|---|---|
| FC1=NC(Br)C1 | 0 |
| C=N/C(F)=C\Br | 19 ± 2 |
| FC1(CBr)C=N1 | 71 ± 2 |
| FC1=CN1CBr | 275 ± 2 |

---

| isomer | energy |
|---|---|
| CC(C(=O)NS)=[PH](C)F | 0 |
| CPC(C)(F)C(=O)NS | 41 ± 3 |
| CP1O[C@H](NS)[C@@]1(C)F | 73 ± 3 |
| CP(NS)C(C)(F)C=O | 75 ± 3 |
| CPC(C)(F)/C(O)=N\S | 96 ± 3 |
| CP1[C@@](C)(F)[C@@]1(O)[NH2+][S-] | 191 ± 3 |

---

| isomer | energy |
|---|---|
| C=C(N)C(=O)CC(F)CCl | 0 |
| CC(=N)C(=O)CC(F)CCl | 2 ± 3 |
| C=C(N)/C(O)=C/C(F)CCl | 47 ± 3 |
| N=C1C[C@]1(O)C[C@@H](F)CCl | 150 ± 3 |

---

| isomer | energy |
|---|---|
| C=C1CCCC1C#N | 0 |
| C=C(C#N)C(=C)CC | 49 ± 2 |
| CCC1=C(C#N)CC1 | 73 ± 2 |
| C=C(C#N)C1(C)CC1 | 84 ± 2 |

---

| isomer | energy |
|---|---|
| C=C(CCC)N=C=CF | 0 |
| C[C@H]1C[C@@]1(C)N=C=CF | 16 ± 3 |
| C[C@H]1C[C@]1(C)N=C=CF | 17 ± 3 |
| CCC/C(C)=N/C#CF | 54 ± 3 |
| CC/C=C(\C)NC#CF | 85 ± 3 |

---

| isomer | energy |
|---|---|
| C[C@H]1CC[C@H]2S[C@@]12CN | 0 |
| C/C=C(\CN)SC1CC1 | 138 ± 3 |
| CCC1(SC2CC2)CN1 | 184 ± 3 |

---

| isomer | energy |
|---|---|
| CCC1(Br)C(=O)C=CN=C1O | 0 |
| CCC1(Br)C(=O)CC=NC1=O | 18 ± 3 |
| CCC1(Br)C(=O)N=CC=C1O | 29 ± 3 |

---

| isomer | energy |
|---|---|
| CCC(Cl)/C(N)=C(\C)N | 0 |
| CC/C=C(/N)C(C)(N)Cl | 17 ± 3 |
| CC/C(Cl)=C(/[NH3+])[C-](C)N | 247 ± 3 |